Computed barriers and reaction energies (electronic energies, gas phase; reactants and products apart; closed-shell steps only; from a machine-learned potential)

C[C@H](CCl)[C@@:1](C)([OH:2])[Br:3]>>CC(CCl)[C:1](C)=[O:2].[BrH:3]
broken C1–Br3, O2–H4; formed Br3–H4
reaction energy 39 ± 2 kJ/mol, activation energy 122 ± 2 kJ/mol

C[C@H:1](CCl)[C@@:2](C)(O)[Br:3]>>C/[C:1](CCl)=[C:2](\C)O.[BrH:3]
broken C1–H4, C2–Br3; formed Br3–H4
reaction energy 81 ± 3 kJ/mol, activation energy 154 ± 2 kJ/mol

C[C@](O)(Br)[C@H:1](C)[CH2:2][Cl:3]>>CC(O)(Br)[C:1](C)=[CH2:2].[ClH:3]
broken C1–H4, C2–Cl3; formed Cl3–H4
reaction energy 72 ± 2 kJ/mol, activation energy 253 ± 2 kJ/mol

C[C@@:3](O)([C@@H:2](CCl)[CH3:1])[Br:4]>>C[C:3](O)([CH3:1])[CH:2](CCl)[Br:4]
broken C1–C2, C3–Br4; formed C1–C3, C2–Br4
reaction energy 9 ± 2 kJ/mol, activation energy 257 ± 3 kJ/mol

C[C@](O)(Br)[C@H:2]([CH3:1])[CH2:3][Cl:4]>>C[C@](O)(Br)[C@H:2]([CH2:3][CH3:1])[Cl:4]
broken C1–C2, C3–Cl4; formed C1–C3, C2–Cl4
reaction energy -1 ± 2 kJ/mol, activation energy 315 ± 2 kJ/mol

C[C@H](CCl)[C@@:1](Br)([CH3:2])[OH:3]>>CC(CCl)[C:1](Br)=[CH2:2].[OH2:3]
broken C1–O3, C2–H4; formed O3–H4
reaction energy 76 ± 2 kJ/mol, activation energy 320 ± 2 kJ/mol

C[Si](C)(C)C1=[O+][CH:2]([C:4]([CH3:3])=[O:5])[CH:1]=C1>>C[Si](C)(C)C1=C[CH:1]([O:5][CH:4]=[CH2:3])[CH:2]=[O+]1
broken C2–C4, C3–H6; formed C1–O5, C4–H6
reaction energy 181 ± 4 kJ/mol, activation energy 329 ± 4 kJ/mol

CO[C:1](S)=[S:2].Cl[CH:3]1C2=[C:4]1C2>>CO[C@@H:1](S)[S:2][C@:4]12CC1=[C:3]2Cl
broken C3–H5; formed C1–H5, S2–C4
reaction energy -94 ± 3 kJ/mol, activation energy 115 ± 3 kJ/mol

C[C:2]#C/C(=C\C=[CH2:1])C(=O)C1CO1>>C[C:2]1=C=C(C(=O)C2CO2)C=C[CH2:1]1
formed C1–C2
reaction energy 44 ± 2 kJ/mol, activation energy 155 ± 2 kJ/mol

C[C:4]#C/C(C(=O)C1CO1)=[CH:1]\[CH:2]=[CH2:3]>>C[C:4]1=C=C(C(=O)[C@H]2CO2)[C@@H:1]2[C@H:2]1[CH2:3]2
formed C1–C3, C2–C4
reaction energy 173 ± 9 kJ/mol, activation energy 273 ± 9 kJ/mol

C=[CH:2]/[CH:1]=C(\C#[C:3]C)C(=O)C1CO1>>C=[C:2]1[CH2:1]C(C(=O)C2CO2)=C=[C:3]1C
broken C2–H4; formed C1–H4, C2–C3
reaction energy 122 ± 9 kJ/mol, activation energy 328 ± 9 kJ/mol

NC1=N[C:1](=[C:2]=O)[O:3][CH:4]1F>>N/C(N=[C:1]=[O:3])=[CH:4]\F.[O+]#[C-:2]
broken C1–C2, O3–C4
reaction energy -67 ± 3 kJ/mol, activation energy 166 ± 3 kJ/mol

NC1=NC(=[C:1]=O)O[CH:2]1[F:3]>>Nc1nc([C:1](=O)[F:3])o[cH:2]1
broken C2–F3; formed C1–F3
reaction energy -144 ± 3 kJ/mol, activation energy 223 ± 3 kJ/mol

NC1=NC(=[C:1]=O)O[CH:2]1F>>Nc1nc([CH:1]=O)o[c:2]1F
broken C2–H3; formed C1–H3
reaction energy -59 ± 3 kJ/mol, activation energy 233 ± 3 kJ/mol

O=C=C1OC(F)C([NH2:1])=[N:2]1>>O=C=C1OC(F)C(=[NH:1])[NH:2]1
broken N1–H3; formed N2–H3
reaction energy 54 ± 3 kJ/mol, activation energy 261 ± 3 kJ/mol

O=C=C1N=[C:2]([NH2:1])[CH:3](F)O1>>O=C=C(N=[C:2]=[NH:1])O[CH2:3]F
broken N1–H4, C2–C3; formed C3–H4
reaction energy 91 ± 3 kJ/mol, activation energy 438 ± 3 kJ/mol

Cl/C(=C\C=[CH2:1])[NH2:2].Cl[C:4](Cl)=C=C=[CH2:3]>>ClC(/C=C/[CH2:1][C:4](Cl)(Cl)C#C[CH3:3])=[NH:2]
broken N2–H5; formed C1–C4, H5–C3
reaction energy -173 ± 4 kJ/mol, activation energy 85 ± 4 kJ/mol

C=C=[C:3]=[C:4](Cl)Cl.N/[C:2](Cl)=C/C=[CH2:1]>>C=C=[C:3]1[CH2:1]C=C[C:2](N)(Cl)[C:4]1(Cl)Cl
formed C1–C3, C2–C4
reaction energy -212 ± 4 kJ/mol, activation energy 95 ± 4 kJ/mol

Cl/C(=C\C=[CH2:1])[NH2:2].Cl[C:4](Cl)=C=C=[CH2:3]>>ClC(/C=C\[CH2:1][C:4](Cl)(Cl)C#C[CH3:3])=[NH:2]
broken N2–H5; formed C1–C4, H5–C3
reaction energy -162 ± 4 kJ/mol, activation energy 113 ± 4 kJ/mol

C[SiH2]C[C:1](OPC[SH:3])=[O:2]>>C[SiH2]C[C:1]1([OH:2])OPC[S:3]1
broken S3–H4; formed C1–S3, O2–H4
reaction energy 21 ± 3 kJ/mol, activation energy 155 ± 3 kJ/mol

C[SiH2:1][CH2:2]C(OPCS)=[O:3]>>C[SiH2:1][O:3]C(OPCS)=[CH2:2]
broken Si1–C2; formed Si1–O3
reaction energy 17 ± 3 kJ/mol, activation energy 155 ± 3 kJ/mol

C[SiH2]C[C:1](=O)[O:2]PC[SH:3]>>C[SiH2]C[C:1](=O)[S:3]CP[OH:2]
broken C1–O2, S3–H4; formed C1–S3, O2–H4
reaction energy 6 ± 3 kJ/mol, activation energy 204 ± 3 kJ/mol

C[SiH2][CH2:1][C:2](=O)[O:3]PCS>>C[SiH2][CH:1]=[C:2]=O.SCP[OH:3]
broken C1–H4, C2–O3; formed O3–H4
reaction energy 114 ± 3 kJ/mol, activation energy 259 ± 3 kJ/mol

C[SiH2]CC(=O)O[PH:1][CH2:2][SH:3]>>C[SiH2]CC(=O)O[P:1]=[CH2:2].[SH2:3]
broken P1–H4, C2–S3; formed S3–H4
reaction energy 77 ± 3 kJ/mol, activation energy 262 ± 3 kJ/mol

C[SiH2][CH2:1]C(OPCS)=[O:2]>>C[SiH2]/[CH:1]=C(/OPCS)[OH:2]
broken C1–H3; formed O2–H3
reaction energy 97 ± 3 kJ/mol, activation energy 290 ± 3 kJ/mol

CO[NH:1]C1CO1.O/[CH:2]=[C:3]1/CCS1>>CO[N:1]([C@H]1CO1)[C@:3]1([CH2:2]O)CCS1
broken N1–H4; formed N1–C3, H4–C2
reaction energy -92 ± 4 kJ/mol, activation energy 232 ± 4 kJ/mol

CO[NH:1]C1CO1.O/[CH:2]=[C:3]1/CCS1>>CO[N:1]([C@H]1CO1)[C@H:2](O)[C@@H:3]1CCS1
broken N1–H4; formed N1–C2, H4–C3
reaction energy -95 ± 4 kJ/mol, activation energy 247 ± 4 kJ/mol